Isomers by computed energy, kcal/mol (electronic energies, gas phase; best shapes found; ±0.5 kcal/mol)

N/C=C/C=C/CF < N=C/C=C\CCF < NC/C=C/C=C\F < NC/C=C\C=C\F < N[C@@H]1C=C[C@H]1CF
0, 2, 6, 8, 16

---

CSC1=CCCC1CO < CC/C=C(/C=C/O)SC < C=C/C=C(\CCO)SC < CS/C(=C/CO)C1CC1 < CS[C@@H](C1CC1)[C@@H]1CO1
0, 14, 16, 29, 39

---

C=C/C=C(/CO)CC#CC < CC=C=C/C(=C\O)C1CC1 < CC#C/C=C(\CO)C1CC1 ≈ C=C(C=C=C(C)O)C1CC1 < CC#CCC1(C2CC2)CO1 < CC1=C=CC(C2CC2)CO1
0, 2, 6, 6, 16, 22

---

C=C(C)C(C)/C(C)=N/O < C[C@@H]1[C@@]2(C)CN(O)[C@@]12C < CC1=C(C)C1(C)CNO
0, 28, 43